[R]C=O with 1,3-butadiene ([4+2] cycloaddition): computed barriers against R (gas phase, no zero-point energy; relative to separate molecules; lowest routes found; machine-learned potential)

R = methoxymethyl: C=CC=C.COCC=O → COCC1CC=CCO1

| R | barrier (kcal/mol) | reaction energy (kcal/mol) |
|---|---|---|
| trifluoromethyl | 19.2 ± 0.7 | -33.0 ± 0.7 |
| methoxymethyl | 25.7 ± 0.4 | -25.7 ± 0.4 |
| 2-thienyl | 27.5 ± 0.8 | -20.1 ± 0.8 |
| 2-furyl | 28.3 ± 0.4 | -21.6 ± 0.5 |
| fluoro | 29.6 ± 0.5 | -17.5 ± 0.5 |
| methylthio | 34.0 ± 0.6 | -16.5 ± 0.6 |
| hydroxy | 38.3 ± 0.3 | -9.6 ± 0.3 |